[1,4] hydrogen shift, calculated (electronic energies, gas phase; closed-shell steps only)

barrier, reaction energy in kcal/mol
C=CN(C)O | C/C=[N+](/C)[O-] | 28 ± 1 | -8 ± 1
CCC(=S)C(=O)SC | C=[S+]/C(O)=C(\[S-])CC | 48 ± 1 | 43 ± 1
NN=C=C=C=CO | N[N+]#CC=C=C[O-] | 57 ± 1 | 24 ± 1
C=C1SCCC=C1OC | C=[O+][C-]1CCCSC1=C | 60 ± 1 | 44 ± 1
CO/C(C)=C\ON | C=[O+][C-](C)CON | 61 ± 1 | 45 ± 1
CP(C)/C=C/N | C=P(C)=CCN | 83 ± 2 | 43 ± 1